Retro-[2+1] cycloaddition, calculated barrier and reaction energy (gas phase, no zero-point energy; products apart)

(barrier, reaction energy; kJ/mol)
NC1(CC=O)N=N1>>N#N.N[C]CC=O  92 ± 2  -86 ± 2
O=C1CC12N=CCO2>>C=C1N=CCO1.[C-]#[O+]  93 ± 9  -126 ± 2
CC1(CO)OC1=O>>CC(=O)CO.[C-]#[O+]  101 ± 1  -64 ± 1
O=N[C@@H]1O[C@H]1Cl>>C#[N+][O-].O=CCl  102 ± 9  -45 ± 2
C[C@@H]1C(=O)[C@@H]1S>>C/C=C\S.[C-]#[O+]  117 ± 2  -85 ± 2
C[C@@]12C(=O)[C@@H]1CCC2=C=S>>CC1=CCCC1=C=S.[C-]#[O+]  126 ± 9  -93 ± 3
C[C@@]12SC[C@@H]1C2=O>>CC1=CCS1.[C-]#[O+]  139 ± 2  -89 ± 2
NC1(OCS)CC1=O>>C=C(N)OCS.[C-]#[O+]  140 ± 2  -104 ± 2